Calculated relative energies of isomers, kcal/mol (electronic energies, gas phase; best shapes found; from a machine-learned potential, ±0.7 kcal/mol)

CC1=NO[C@](C)(CCl)[C@@H]1C < C[C@H]([C@H]1C=N1)[C@](C)(O)CCl < C[C@@H]1[C@H]2CN2O[C@]1(C)CCl < C/C(=C\Cl)[C@H](C)[C@H]1CN1O
0.0, 14.2, 28.7, 40.0